Computed reactions, easiest found (electronic energies, gas phase; ±0.4 kcal/mol)

reaction, barrier, reaction energy (kcal/mol)
OB(O)N1CC1>>C=[N+]([CH2-])B(O)O  41.5  +25.2
OB(O)N1CC1>>O[B-]1=NCC[OH+]1  67.5  +43.7
OB(O)N1CC1>>O[B-]1([OH2+])C2CN21  81.1  +71.0